Calculated reactions, lowest barriers found (electronic energies, gas phase; reactants and products apart; closed-shell steps only; from a machine-learned potential)

Reactant: CC/C=C(/C)CCON
Product: CC[C@H]1NOCC[C@H]1C
Barrier: 72.8 ± 0.6 kcal/mol
Reaction energy: -16.2 ± 0.6 kcal/mol

Reactant: CC/C=C(/C)CCON
Product: C=C(C)/C=C/C.CON
Barrier: 78.5 ± 2.1 kcal/mol
Reaction energy: 20.3 ± 0.6 kcal/mol

Reactant: CC/C=C(/C)CCON
Product: C.C=C/C(C)=C\CON
Barrier: 81.5 ± 2.1 kcal/mol
Reaction energy: 18.7 ± 0.6 kcal/mol

Reactant: CC/C=C(/C)CCON
Product: CCCC1(C)CCON1
Barrier: 82.9 ± 0.6 kcal/mol
Reaction energy: -15.4 ± 0.6 kcal/mol

Reactant: C=C=N[C@]1(C#N)[C@@H]2C[C@@]21OC
Product: C=C/N=C(/C#N)C1C=C1OC
Barrier: 43.8 ± 0.9 kcal/mol
Reaction energy: -6.8 ± 0.8 kcal/mol

Reactant: C=C=N[C@]1(C#N)[C@@H]2C[C@@]21OC
Product: C=C/N=C(/C#N)C1(OC)C=C1
Barrier: 43.9 ± 0.8 kcal/mol
Reaction energy: -5.8 ± 0.8 kcal/mol

Reactant: C[C@]12N[C@@H]1CS[C@]2(O)Cl
Product: CC1=[NH+][CH-]CSC1(O)Cl
Barrier: 7.4 ± 0.6 kcal/mol
Reaction energy: -38.9 ± 0.6 kcal/mol

Reactant: C[C@]12N[C@@H]1CS[C@]2(O)Cl
Product: C[C@]1(C(=O)Cl)N[C@@H]1CS
Barrier: 19.9 ± 0.6 kcal/mol
Reaction energy: -58.8 ± 0.6 kcal/mol

Reactant: CO[SiH](O)OC=S
Product: CO[SiH](O)SC=O
Barrier: 19.2 ± 0.5 kcal/mol
Reaction energy: 8.7 ± 0.5 kcal/mol

Reactant: CO[SiH](O)OC=S
Product: CO[SiH2]O.O=C=S
Barrier: 62.9 ± 0.5 kcal/mol
Reaction energy: 22.4 ± 0.5 kcal/mol

Reactant: CO[SiH](O)OC=S
Product: O[Si@H]1OC[C@@H](S)O1
Barrier: 71.3 ± 0.5 kcal/mol
Reaction energy: -3.6 ± 0.5 kcal/mol

Reactant: C=C=CN(C#N)OCC
Product: C=C/C=N/C#N.CC=O
Barrier: 25.6 ± 0.7 kcal/mol
Reaction energy: -53.0 ± 0.6 kcal/mol

Reactant: C=C=CN(C#N)OCC
Product: C=C=CN=C=N.CC=O
Barrier: 31.4 ± 0.7 kcal/mol
Reaction energy: -28.8 ± 0.6 kcal/mol

Reactant: C=C=CN(C#N)OCC
Product: C#CCN=C=NOCC
Barrier: 39.0 ± 0.6 kcal/mol
Reaction energy: 9.4 ± 0.6 kcal/mol

Reactant: C/C=C/C#CCl.O=C1PCC1=S
Product: C[C@H]1C=C=C(Cl)[C@]2(CPC2=O)S1
Barrier: 7.9 ± 0.9 kcal/mol
Reaction energy: -27.5 ± 0.8 kcal/mol

Reactant: C/C=C/C#CCl.O=C1PCC1=S
Product: C=C[C@H](C#CCl)[C@@]1(S)CPC1=O
Barrier: 15.9 ± 0.8 kcal/mol
Reaction energy: -20.1 ± 0.8 kcal/mol

Reactant: C/C=C/C#CCl.O=C1PCC1=S
Product: C=C[C@H](C#CCl)S[C@@H]1CPC1=O
Barrier: 17.2 ± 0.8 kcal/mol
Reaction energy: -15.8 ± 0.8 kcal/mol

Reactant: C/C=C/C#CCl.O=C1PCC1=S
Product: C[C@H]1C=C=C(Cl)[C@]2(O1)PCC2=S
Barrier: 23.2 ± 0.8 kcal/mol
Reaction energy: -8.8 ± 0.9 kcal/mol

Reactant: C/C=C/C#CCl.O=C1PCC1=S
Product: C[C@H]1C=C=C(Cl)O[C@]12PCC2=S
Barrier: 29.9 ± 0.8 kcal/mol
Reaction energy: -6.5 ± 0.8 kcal/mol

Reactant: CC[C@H]1C(N)=N[C@H](C)[C@@H]1C
Product: CC[C@H]1C(=N)N[C@H](C)[C@@H]1C
Barrier: 51.4 ± 0.7 kcal/mol
Reaction energy: 1.5 ± 0.7 kcal/mol

Reactant: CC[C@H]1C(N)=N[C@H](C)[C@@H]1C
Product: C.CCC1=C(N)N=CC1C
Barrier: 78.2 ± 0.7 kcal/mol
Reaction energy: 24.0 ± 0.7 kcal/mol

Reactant: CC[C@H]1C(N)=N[C@H](C)[C@@H]1C
Product: CC/C=C(N)/N=C(/C)CC
Barrier: 105.2 ± 0.7 kcal/mol
Reaction energy: 22.8 ± 0.7 kcal/mol

Reactant: C[C@H]1C[C@H](SS)C1=O
Product: CC1CC2S(=S)C12O
Barrier: 22.1 ± 0.6 kcal/mol
Reaction energy: 21.0 ± 0.6 kcal/mol

Reactant: C[C@H]1C[C@H](SS)C1=O
Product: C[C@H]1C[C@@H]2SS[C@]12O
Barrier: 42.5 ± 0.6 kcal/mol
Reaction energy: 9.6 ± 0.6 kcal/mol

Reactant: C[C@H]1C[C@H](SS)C1=O
Product: CC(C=O)CC=S=S
Barrier: 47.2 ± 0.6 kcal/mol
Reaction energy: 6.8 ± 0.6 kcal/mol

Reactant: C[C@H]1C[C@H](SS)C1=O
Product: C=CSS.CC=C=O
Barrier: 53.3 ± 0.6 kcal/mol
Reaction energy: 28.3 ± 0.6 kcal/mol

Reactant: C[C@H]1C[C@H](SS)C1=O
Product: C=CC.O=C=CSS
Barrier: 54.0 ± 0.6 kcal/mol
Reaction energy: 27.4 ± 0.6 kcal/mol

Reactant: C[C@H]1C[C@H](SS)C1=O
Product: CC1C=CC1=O.SS
Barrier: 61.3 ± 0.6 kcal/mol
Reaction energy: 27.9 ± 0.6 kcal/mol

Reactant: O=CC1CN(O)S1
Product: O=CC(S)CN=O
Barrier: 40.3 ± 2.1 kcal/mol
Reaction energy: -3.7 ± 0.5 kcal/mol

Reactant: O=CC1CN(O)S1
Product: O[C@H]1ON2C[C@@H]1S2
Barrier: 46.6 ± 0.5 kcal/mol
Reaction energy: 2.9 ± 0.5 kcal/mol

Reactant: O=CC1CN(O)S1
Product: CC(C=O)SN=O
Barrier: 97.7 ± 0.5 kcal/mol
Reaction energy: -12.7 ± 0.5 kcal/mol

Reactant: C/C=C(/[C@@H](C)O)[C@H](O)COC
Product: C=C/C(=C\COC)C(C)O.O
Barrier: 63.7 ± 0.5 kcal/mol
Reaction energy: 13.8 ± 0.4 kcal/mol

Reactant: C/C=C(/[C@@H](C)O)[C@H](O)COC
Product: C=C/C(=C/COC)C(C)O.O
Barrier: 64.6 ± 0.5 kcal/mol
Reaction energy: 15.2 ± 0.4 kcal/mol

Reactant: C/C=C(/[C@@H](C)O)[C@H](O)COC
Product: CC[C@]1([C@@H](C)O)O[C@@H]1COC
Barrier: 76.3 ± 0.5 kcal/mol
Reaction energy: 7.0 ± 0.5 kcal/mol

Reactant: C/C=C(/[C@@H](C)O)[C@H](O)COC
Product: C.C/C=C(/C=O)C(O)COC
Barrier: 91.3 ± 0.5 kcal/mol
Reaction energy: 6.7 ± 0.4 kcal/mol

Reactant: C=C1C[C@H](F)C(=O)[C@@]1(C)CC
Product: C=C1C=CC(=O)C1(C)CC.F
Barrier: 58.0 ± 0.8 kcal/mol
Reaction energy: -0.1 ± 0.8 kcal/mol

Reactant: C=C1C[C@H](F)C(=O)[C@@]1(C)CC
Product: C=C1CO/C(=C\F)C1(C)CC
Barrier: 75.3 ± 2.1 kcal/mol
Reaction energy: 22.9 ± 0.8 kcal/mol

Reactant: CC(C)(CN)C(=S)C#CCl
Product: CC1(C)[C@H](N)S[C@H]1C#CCl
Barrier: 53.1 ± 0.7 kcal/mol
Reaction energy: -4.4 ± 0.7 kcal/mol

Reactant: CC(C)(CN)C(=S)C#CCl
Product: C=C(C)CN.S=C=C=CCl
Barrier: 58.0 ± 0.7 kcal/mol
Reaction energy: 19.0 ± 0.7 kcal/mol

Reactant: CC(C)(CN)C(=S)C#CCl
Product: C#CCl.CC1(C)CNC1=S
Barrier: 70.6 ± 0.7 kcal/mol
Reaction energy: 13.2 ± 0.7 kcal/mol